Isomers, calculated energies in kcal/mol (gas phase, electronic energies; best shapes found; from a machine-learned potential)

Cc1oncc1[SiH2]N  0
N=CC1([SiH2]N)CC1=O  19 ± 1
C=C1ONC=C1[SiH2]N  31 ± 1

C=C1CCCCB1N  0
C=CCC(=C)B(C)N  17 ± 1
C=CCB(N)C(=C)C  17 ± 1
C[C@]12CCC[C@H]1B2N  28 ± 1
C=CCCCCB=N  31 ± 1
C=C(B=N)CCCC  32 ± 1

CC#C/C=C(N)\C=C\C  0
CC1=C=CC(N)=CC1C  15 ± 1
C[C@H]1C#CC=C(N)[C@@H]1C  29 ± 1
C[C@H]1[C@H]2C(N)=C=C[C@@]12C  31 ± 1

CCC(=N)/C(Cl)=C(\C)O  0
C/C=C(N)\C(Cl)=C(/C)O  1 ± 1
C=C(O)/C(Cl)=C(\N)CC  4 ± 1
CCC(=N)[C@]1(Cl)C[C@H]1O  16 ± 1

N#C/C=C\N  0
N#CCC=N  7 ± 1
N=C=CC=N  27 ± 1

CSCCC(=O)CN  0
CS/C(=C/N)CCO  9 ± 1
CSC1(CN)CCO1  19 ± 1
COCCC(=S)CN  21 ± 1

C/C=C(\S)C(=O)OC(Br)CN  0
CCC(=S)C(=O)OC(Br)CN  3 ± 1
CCC(=S)[C@]1(O)NC[C@H](Br)O1  5 ± 1
CC/C(S)=C(/[O-])OC(Br)C=[NH2+]  42 ± 2

Cc1c[nH]cc1F  0
CC1=C(F)C=NC1  11 ± 1
CC1C=NC=C1F  17 ± 1
C/C(F)=C1/C=NC1  38 ± 1
CC1=C(F)[C]NC1  43 ± 1

C[C@H](Cl)[C@H](CC=O)CC=S  0
C=CSC(O)C/C=C(/C)Cl  9 ± 1
C=CS[C@H]1C[C@H]([C@H](C)Cl)O1  17 ± 1

O=C/C=C1\NCCC1O  0
O/C=C\C1=NCCC1O  3 ± 1
O=CCC1=NCCC1O  7 ± 1
CCN/C(C=O)=C\C=O  10 ± 1
N=C1C=COCCC1O  15 ± 1
C=CC(O)C(=N)CC=O  23 ± 1
O/C=C\[C@]12N[C@H]1C[C@@H]2O  49 ± 1